Calculated relative energies of isomers, kcal/mol (gas phase, no zero-point energy; best shapes found; from a machine-learned potential)

| isomer | energy |
|---|---|
| C1CC(C2=NNCC2)C1 | 0 |
| C1CC(C2CCN=N2)C1 | 4 ± 1 |
| C1CC(=C2CCNN2)C1 | 14 ± 1 |
| C/C=C(\N=N)C1CCC1 | 18 ± 1 |
| C=CC(N=N)C1CCC1 | 25 ± 1 |
| C1CC([C-]2CCN=[NH+]2)C1 | 26 ± 1 |
| C1=C(C2CCC2)[N-][NH2+]C1 | 39 ± 1 |

---

| isomer | energy |
|---|---|
| C=C(C=O)N(C)CC | 0 |
| C=C1COCCN1C | 1 ± 1 |
| C=C(C)N(C)CC=O | 2 ± 1 |
| C=COC/C(C)=N/C | 10 ± 1 |
| C=CN(C)C(=C)CO | 11 ± 1 |
| C=C1[CH-]OCC[NH+]1C | 64 ± 1 |

---

| isomer | energy |
|---|---|
| N#C[C@@]1(F)S[C@H]1N | 0 |
| N/C=C(/F)C#[N+][S-] | 21 ± 2 |
| NC1SN=C=C1F | 67 ± 2 |

---

| isomer | energy |
|---|---|
| O=NOCOS(=O)(=O)c1ccccc1 | 0 |
| O=[N+]([O-])COS(=O)(=O)c1ccccc1 | 4 ± 1 |
| O=S(=O)(O/C=[N+](\[O-])O)c1ccccc1 | 20 ± 1 |
| O=[N+]1COS(=O)([O-])=C2C=CC=CC2O1 | 67 ± 2 |

---

| isomer | energy |
|---|---|
| ON/C=C/C=C1/CS1 | 0 |
| C(=C1\CS1)/C1CNO1 | 16 ± 1 |
| [O-]NC/C=C/C1=[S+]C1 | 31 ± 2 |

---

| isomer | energy |
|---|---|
| C=C/C(=C/O)C(C)OC=O | 0 |
| C=C[C@@]1(C=O)OCO[C@@H]1C | 15 ± 1 |
| C=C/C(C=O)=C(\C)OCO | 19 ± 1 |
| C=C=C(C=O)C(C)OCO | 28 ± 1 |
| C=CC(C=C)(C=O)OCO | 30 ± 1 |
| C=COCO/C(C=O)=C/C | 31 ± 1 |